Calculated reactions (gas phase, no zero-point energy; relative to separate molecules; machine-learned potential, ±0.8 kcal/mol)

reaction, barrier (kcal/mol)
CC(=O)C(=N)Cl.CCC1(S)[BH2-][NH2+]1 >> CCC(N)(S)[BH2-]/[O+]=C(/C)C(=N)Cl  8.6
CC(=O)C(=N)Cl.CCC1(S)[BH2-][NH2+]1 >> CCC1(S)[NH2+][BH-]1OC(C)C(=N)Cl  42.9
CC(=O)C(=N)Cl.CCC1(S)[BH2-][NH2+]1 >> C.CCC1(S)[BH2-][NH+]1C(=O)C(=N)Cl  86.6